Calculated relative energies of isomers, kJ/mol (gas phase, no zero-point energy; best shapes found)

COC(=O)OC(Cl)CCl < COC(=O)OCC(Cl)Cl < COC(=O)OC(C)(Cl)Cl
0, 12 ± 3, 14 ± 3

---

C=C1OCCC1=N < O=C1CNC12CC2 < C1C[C@@H]2N3C[C@@]23O1 < C1CC2=C(CN2)O1
0, 92 ± 2, 174 ± 2, 186 ± 2

---

C=C/C=C/S(C)(=O)=O < CS(=O)(=O)[C@H]1[C@@H]2C[C@@H]21 < C=S(=O)(O)C1C2CC21 < CS(=O)(O)=C1C2CC12
0, 112 ± 2, 309 ± 2, 368 ± 2

---

C=C/C=C\[SiH3] < [SiH3][C@H]1[C@H]2C[C@@H]12 < CC1([SiH3])C=C1
0, 121 ± 1, 153 ± 1

---

CC(C)(/C=N/O)CO < CCC(C)(O)CN=O < CC(C)(CO)CN=O ≈ CCC(C)(CO)N=O < CC(C)(C)CON=O < CC1(C)CON(O)C1
0, 61 ± 2, 72 ± 2, 72 ± 2, 81 ± 2, 113 ± 2

---

C=C/C=C/NC(C)=O < C=C/C=C\NC(C)=O < CC(=O)/N=C/C1CC1 < CC(=O)N[C@H]1[C@@H]2C[C@@H]21 < C/C(O)=N\[C@H]1[C@@H]2C[C@@H]21
0, 3 ± 2, 62 ± 2, 134 ± 2, 177 ± 2

---

CC(C=N)C(N)=O < CC1C[N-]OC1=[NH2+] < C[C@@H]1[C@@H]2NO[C@]12N < C[C@H]1C(=[NH2+])[C@H]1N[O-]
0, 350 ± 2, 367 ± 2, 466 ± 2

---

CO/C=C/C=C\CC(C)=O < CO/C=C1\CC1CC(C)=O < CO[C@@H]1[C@H]2[C@@H](CC(C)=O)[C@@H]12
0, 83 ± 2, 130 ± 2

---

CC(C)[C@@H]1C[C@H]1C=O < CC(C)/C=C/C=C/O < CC(C)[C@@H]1[C@H]2[C@@H](O)[C@@H]12
0, 6 ± 1, 131 ± 1

---

O=C/[N+]([S-])=P/Cl < O=C/[N+]([S-])=P\Cl < O=CP(Cl)#[N+][S-]
0, 23 ± 9, 75 ± 9